Computed reactions, easiest found (gas phase, no zero-point energy; closed-shell steps only; machine-learned potential, ±0.02 eV)

From CCC1=C(/C=C/[SiH3])C1
- CCC1=CC/1=C\C[SiH3]: ΔE 0.36 eV, barrier 2.86 eV